Computed reactions and barriers (electronic energies, gas phase; products apart; machine-learned potential, ±0.02 eV)

reactant: N/C(=C\F)[CH:1]([OH:2])[PH2:3]
product: N/C(=C\F)[CH:1]=[PH:3].[OH2:2]
bonds: broken C1–O2, P3–H4; formed O2–H4
reaction energy: +0.23 eV
barrier: 2.15 eV

reactant: N/[C:1](=C\F)[CH:2](P)[OH:3]
product: N/[CH:1]=C\F.P[CH:2]=[O:3]
bonds: broken C1–C2, O3–H4; formed C1–H4
reaction energy: +0.78 eV
barrier: 4.32 eV